Calculated start, saddle point and product (gas phase, electronic energies; machine-learned potential, ±0.6 kcal/mol)

CS/C(=C\N)C(C)=O → CSC1=C(C)OC1N (ring closure (ring of 4))

17
reactant, positions in Å
C 1.85 -0.72 -0.95
S 0.08 -1.10 -1.01
C -0.51 -0.09 0.30
C -0.61 -0.60 1.55
N -0.24 -1.84 1.92
C -0.94 1.31 0.09
C -0.90 1.87 -1.31
O -1.33 2.00 1.03
H 2.25 -0.93 0.05
H 2.34 -1.37 -1.68
H 2.03 0.32 -1.21
H -1.00 0.04 2.33
H -0.01 -2.50 1.19
H -0.51 -2.20 2.82
H -1.24 2.90 -1.28
H 0.11 1.81 -1.71
H -1.54 1.28 -1.97

17
transition state, 34.6 kcal/mol above the reactant
C 1.41 -1.50 -1.39
S -0.38 -1.36 -1.21
C -0.56 -0.18 0.05
C -0.85 -0.40 1.47
N -0.05 -1.12 2.25
C -0.61 1.19 0.07
C -0.61 2.17 -1.05
O -0.70 1.57 1.31
H 1.87 -1.90 -0.49
H 1.60 -2.19 -2.22
H 1.84 -0.53 -1.63
H -1.84 -0.24 1.86
H 0.89 -1.31 1.96
H -0.30 -1.32 3.20
H -1.51 2.78 -0.99
H 0.25 2.83 -0.97
H -0.59 1.65 -2.01

17
product, 27.0 kcal/mol relative to the reactant
C 1.17 -2.03 -1.22
S -0.49 -1.34 -1.43
C -0.51 -0.17 -0.17
C -0.65 -0.21 1.34
N 0.41 -0.73 2.10
C -0.65 1.17 -0.10
C -0.76 2.33 -1.00
O -0.73 1.31 1.27
H 1.29 -2.44 -0.21
H 1.27 -2.84 -1.94
H 1.93 -1.27 -1.41
H -1.61 -0.55 1.71
H 1.29 -0.34 1.82
H 0.27 -0.60 3.09
H -1.72 2.82 -0.86
H 0.02 3.05 -0.78
H -0.68 2.00 -2.04

Changing bonds at start, saddle and product (Å; atoms numbered as listed): C4–O8 2.75, 1.98, 1.52